Calculated barriers (gas phase, electronic energies; relative to separate molecules; closed-shell steps only; from a machine-learned potential)

Reactions of CSCN1CC1.N[C@@]12CN[C@@H]1S2
1. CSCNCCN1C[C@@]2(N)S[C@@H]12; barrier 2.70 ± 0.04 eV


Reactions of CNOCC(C)(C=O)CF
1. C=N.CC(C=O)(CO)CF; barrier 2.56 ± 0.03 eV
2. C=O.CNO/C=C(/C)CF; barrier 3.01 ± 0.03 eV  (loss of formaldehyde)
3. C=O.CNOC/C(C)=C/F; barrier 3.52 ± 0.03 eV  (loss of formaldehyde)
4. C=C(CF)CONC.C=O; barrier 3.54 ± 0.03 eV  (loss of formaldehyde)
5. CNOCC(C)CF.[C-]#[O+]; barrier 3.69 ± 0.03 eV  (loss of carbon monoxide)


Reactions of CS[C@@H]1SC[C@@H](N)OC1=S
1. CSC(SCC=N)C(O)=S; barrier 1.28 ± 0.03 eV
2. CSC(S/C=C/N)C(=O)S; barrier 1.46 ± 0.03 eV
3. CSC(S/C=C\N)C(O)=S; barrier 1.71 ± 0.03 eV
4. C=S.NC1CSC=C(S)O1; barrier 1.76 ± 0.03 eV
5. CSC(SCC=O)C(N)=S; barrier 2.00 ± 0.03 eV
6. CS[C@@H]1SC[C@H]2N[C@]1(S)O2; barrier 2.31 ± 0.03 eV
7. C[C@@H]1SSC[C@@H](N)OC1=S; barrier 3.56 ± 0.03 eV


Reactions of FC1(Cl)NO1.OC1(P)C=C1S
1. O[C@@]1(PN[C@](O)(F)Cl)C=C1S; barrier 1.44 ± 0.09 eV


Reactions of CC1=CCC(=O)C1=O
1. CC(=C=O)/C=C\C=O; barrier 3.10 ± 0.09 eV
2. CC1=CC=C(O)C1=O; barrier 3.43 ± 0.01 eV  ([1,3] hydrogen shift)
3. C=C1C(=O)[C@@]2(O)C[C@@H]12; barrier 3.94 ± 0.01 eV
4. CC1=C(O)C(=O)C=C1; barrier 4.17 ± 0.01 eV  ([1,5] hydrogen shift)


Reactions of C[C@@H]1O[C@@](C)(Cl)[C@@H]2C[C@H]12
1. C=C1O[C@@H](C)[C@H]2C[C@@H]12.Cl; barrier 1.43 ± 0.03 eV  (loss of hydrogen chloride)
2. C=C(Cl)[C@@H]1C[C@@H]1[C@H](C)O; barrier 3.42 ± 0.03 eV
3. C=COC(C)(Cl)C1CC1; barrier 4.81 ± 0.03 eV